[R]C1=CCC1 with methyl vinyl ether (addition): calculated barriers for 7 substituents R (gas phase, electronic energies; relative to separate molecules; lowest routes found)

R = 4-cyanophenyl: C=COC.N#Cc1ccc(C2=CCC2)cc1 → COCCC1CC=C1c1ccc(C#N)cc1

R,barrier / kcal/mol,reaction energy / kcal/mol
carboxy,28.2 ± 0.5,-21.0 ± 0.4
ethyl,36.1 ± 0.4,-21.3 ± 0.4
H,36.0 ± 0.3,-20.8 ± 0.3
methoxymethyl,36.1 ± 0.5,-21.1 ± 0.4
oxiranyl,35.3 ± 0.5,-20.5 ± 0.4
4-cyanophenyl,33.2 ± 1.1,-21.7 ± 1.1
cyano,31.1 ± 0.7,-21.9 ± 0.7